Computed reactions, easiest found (gas phase, electronic energies; reactants and products apart; closed-shell steps only)

reaction, barrier, reaction energy (kJ/mol)
CC(CO)(C(F)=S)C1CC1>>C/C(=C(/F)S)C1CC1.C=O  177 ± 3  +120 ± 3
CC(CO)(C(F)=S)C1CC1>>C[C@]1(C2CC2)CO[C@@]1(F)S  192 ± 3  +35 ± 3
CC(CO)(C(F)=S)C1CC1>>CC1(C2CC2)COC1=S.F  215 ± 3  +37 ± 3
CC(CO)(C(F)=S)C1CC1>>C/C=C/C(C)(CO)C(F)=S  308 ± 9  -30 ± 3
CC(CO)(C(F)=S)C1CC1>>C=O.CC(C(F)=S)C1CC1  386 ± 3  +82 ± 3
CC(C)(Br)COCN>>Br.CC(C)=COCN  200 ± 2  +77 ± 3
CC(C)(Br)COCN>>Br.C=C(C)COCN  205 ± 2  +99 ± 2
CC(C)(Br)COCN>>C=N.CC(C)(Br)CO  227 ± 2  +69 ± 2
CC(C)(Br)COCN>>CC(C)(Br)C=O.CN  268 ± 2  +44 ± 2
C=C(F)/C(=C(/C)N)C(C)S>>CC(=N)/C(=C(\C)F)C(C)S  109 ± 3  -7 ± 3
C=C(F)/C(=C(/C)N)C(C)S>>C=C(F)[C@H](C(C)=[NH2+])[C@H](C)[S-]  181 ± 3  +161 ± 3
C=C(F)/C(=C(/C)N)C(C)S>>C=C/C(C(=C)F)=C(\C)N.S  201 ± 3  +78 ± 3
C=C(F)/C(=C(/C)N)C(C)S>>CC(=N)/C(=C(/C)F)C(C)S  245 ± 3  -11 ± 3
C=C(F)/C(=C(/C)N)C(C)S>>C=C(F)[C@H](C(C)=N)[C@@H](C)S  265 ± 3  +3 ± 3
C=C(F)/C(=C(/C)N)C(C)S>>C=CS.CC(N)=C=C(C)F  296 ± 3  +166 ± 3
C=CC(=C)CC(C)(C)O>>C=C1CC(C)(C)OC1C  240 ± 2  -48 ± 2
C=CC(=C)CC(C)(C)O>>C=C1CCOC(C)(C)C1  269 ± 2  -47 ± 2
C=CC(=C)CC(C)(C)O>>C=CC(=C)C=C(C)C.O  297 ± 2  +50 ± 2
C=CC(=C)CC(C)(C)O>>C/C=C1\COC(C)(C)C1  307 ± 2  -38 ± 2
C=CC(=C)CC(C)(C)O>>C=CC(=C)C.CC(C)=O  360 ± 2  +33 ± 2
C=CC(=C)CC(C)(C)O>>C.C=CC(=C)CC(C)=O  368 ± 2  +26 ± 2
C=CC(=C)CC(C)(C)O>>C=C1CCCC(C)(O)C1  422 ± 2  -83 ± 2
CSC#CCO.NSC1=CC1>>CSC(=C=CO)[C@H]1C[C@@H]1SN  102 ± 3  -216 ± 3
CSC#CCO.NSC1=CC1>>CSC(=C=CO)C1(SN)CC1  118 ± 3  -230 ± 3
N[C]C1=CC1O.O=C(Br)N1OS1>>N=C(O[C@H](Br)N1OS1)C1=C[C@H]1O  115 ± 4  -174 ± 4